Computed reactant, transition state and product (gas phase, electronic energies; machine-learned potential, ±3 kJ/mol)

CC1=NSC(C)(N)O/C1=C\N → CC(=N)S/N=C(/C)C(=O)CN

Reactant (Å):
C 2.77 -0.54 0.91
C 1.64 -0.11 0.02
N 1.95 0.68 -0.96
S 0.79 1.29 -2.01
C -0.76 0.98 -1.12
C -1.92 1.01 -2.08
N -0.92 1.98 -0.09
O -0.72 -0.36 -0.60
C 0.30 -0.60 0.30
C -0.00 -1.41 1.33
N -1.24 -1.99 1.49
H 2.60 -0.24 1.94
H 2.88 -1.63 0.89
H 3.68 -0.08 0.55
H -2.85 0.92 -1.52
H -1.93 1.96 -2.62
H -1.84 0.19 -2.79
H -0.07 2.12 0.43
H -1.66 1.70 0.55
H 0.76 -1.71 2.04
H -1.97 -1.59 0.93
H -1.51 -2.22 2.43

Transition state (Å), 180 kJ/mol above it:
C 2.98 -0.73 0.52
C 1.75 -0.23 -0.15
N 1.88 0.76 -0.97
S 0.62 1.40 -1.86
C -0.87 1.35 -0.99
C -2.07 1.47 -1.89
N -0.96 1.33 0.31
O -0.26 -1.28 -0.90
C 0.45 -0.97 0.08
C -0.01 -0.95 1.41
N -1.21 -1.66 1.70
H 2.87 -0.69 1.61
H 3.14 -1.77 0.26
H 3.84 -0.13 0.23
H -2.93 1.84 -1.33
H -1.86 2.14 -2.72
H -2.29 0.49 -2.29
H -0.34 0.44 0.94
H -1.93 1.35 0.61
H 0.69 -0.85 2.22
H -1.73 -1.81 0.84
H -1.78 -1.21 2.40

Product (Å), at 53 kJ/mol:
C 2.88 -0.33 0.63
C 1.65 -0.06 -0.18
N 1.72 0.87 -1.06
S 0.43 1.33 -2.05
C -1.01 1.44 -1.07
C -2.18 1.95 -1.88
N -1.02 1.15 0.16
O -0.04 -1.55 -0.89
C 0.48 -0.99 0.05
C 0.12 -1.32 1.49
N -1.16 -1.98 1.65
H 2.69 -0.13 1.69
H 3.16 -1.39 0.55
H 3.69 0.29 0.29
H -2.86 2.50 -1.24
H -1.86 2.59 -2.70
H -2.70 1.09 -2.31
H 0.13 -0.40 2.07
H -1.94 1.35 0.57
H 0.91 -1.96 1.89
H -1.20 -2.78 1.03
H -1.89 -1.36 1.33

Changing bonds at start, saddle and product (Å; atoms numbered as listed): C5–O8 1.44, 2.70, 3.16; N7–H18 1.01, 1.26, 2.71; C10–H18 3.65, 1.50, 1.09